Computed reactions, easiest found (gas phase, electronic energies; ±4 kJ/mol)

Start: NC(=O)C(=O)c1ccc(F)cc1
1. N=C(O)C(=O)c1ccc(F)cc1; barrier 207 kJ/mol; ΔE = 61 kJ/mol  ([1,3] hydrogen shift)
2. O=C1NC1(O)c1ccc(F)cc1; barrier 221 kJ/mol; ΔE = 186 kJ/mol